Calculated reaction path (gas phase, electronic energies; machine-learned potential, ±2 kJ/mol)

C=CC=O.O=N[O-] → C=CC(=O)[O-].N=O

Reactant (Å):
C 1.949 0.687 -0.585
C 0.702 0.278 -0.339
C 0.418 -1.133 0.029
O 1.279 -1.994 0.092
H 2.164 1.711 -0.855
H 2.772 -0.013 -0.515
H -0.164 0.922 -0.395
H -0.635 -1.348 0.239
O -3.312 0.801 1.507
N -2.327 0.366 0.875
O -2.449 0.280 -0.380

Transition state (Å), 163 kJ/mol above it:
C 1.750 0.793 -0.577
C 0.477 0.604 -0.225
C -0.145 -0.773 -0.163
O 0.541 -1.794 -0.436
H 2.187 1.783 -0.613
H 2.358 -0.062 -0.837
H -0.169 1.434 0.039
H -0.523 -0.698 1.084
O -2.556 0.502 1.103
N -2.037 -0.555 0.907
O -1.486 -0.676 -0.607

Product (Å), at -77 kJ/mol:
C 1.775 0.861 -0.827
C 0.694 0.330 -0.255
C 0.274 -1.114 -0.480
O 0.995 -1.818 -1.207
H 2.060 1.893 -0.661
H 2.382 0.244 -1.476
H 0.062 0.922 0.398
H -1.943 -0.501 0.976
O -2.395 1.184 1.610
N -2.719 0.011 1.486
O -0.794 -1.453 0.112

Bond lengths, start to saddle to product (Å; atoms in order): C3–H8 1.09, 1.30, 2.72; N10–O11 1.26, 1.62, 2.78; C3–O11 3.22, 1.42, 1.27; H8–N10 2.49, 1.53, 1.06


C=[NH2+].NCC(F)(F)F → C=N.[NH3+]CC(F)(F)F (hydrogen transfer between molecules)

Reactant (Å):
C 0.699 0.627 0.958
N -0.446 -0.091 0.382
C 0.423 1.079 2.377
F 0.153 0.027 3.155
F 1.463 1.723 2.879
F -0.640 1.888 2.410
H 1.572 -0.021 0.975
H 0.922 1.508 0.359
H -1.259 0.517 0.413
H -0.673 -0.879 0.983
C -0.841 -1.128 -2.988
N 0.076 -0.956 -2.124
H -1.866 -0.917 -2.714
H -0.604 -1.481 -3.982
H 1.034 -1.159 -2.388
H -0.139 -0.604 -1.104

Transition state (Å), 3 kJ/mol above it:
C 0.718 0.612 0.914
N -0.436 -0.109 0.348
C 0.430 1.062 2.331
F 0.156 0.007 3.102
F 1.464 1.707 2.837
F -0.637 1.865 2.353
H 1.586 -0.042 0.928
H 0.934 1.488 0.307
H -1.252 0.498 0.361
H -0.662 -0.904 0.940
C -0.841 -1.103 -2.930
N 0.066 -0.927 -2.057
H -1.871 -0.896 -2.668
H -0.612 -1.456 -3.928
H 1.013 -1.139 -2.355
H -0.180 -0.530 -0.890

Product (Å), at -5 kJ/mol:
C 0.742 0.621 0.939
N -0.435 -0.100 0.397
C 0.440 1.063 2.356
F 0.159 -0.001 3.112
F 1.464 1.707 2.871
F -0.633 1.858 2.364
H 1.599 -0.046 0.940
H 0.943 1.488 0.319
H -1.252 0.508 0.397
H -0.658 -0.906 0.980
C -0.831 -1.123 -3.027
N 0.059 -0.937 -2.136
H -1.869 -0.920 -2.793
H -0.598 -1.479 -4.025
H 0.990 -1.162 -2.478
H -0.244 -0.441 -0.622

Bond lengths, start to saddle to product (Å; atoms in order): N12–H16 1.10, 1.26, 1.62; N2–H16 1.60, 1.33, 1.09


CC(=O)OCN.[N-]=[N+]=[N-] → C=N.CC(=O)[O-].[N-]=[N+]=N

Reactant (Å):
C 1.040 -1.117 -0.594
N 0.552 -2.344 -0.092
O 0.660 -0.015 0.290
C 0.698 1.208 -0.242
C 0.046 2.208 0.665
O 1.180 1.456 -1.326
H 2.127 -1.110 -0.667
H 0.606 -0.910 -1.569
H -0.473 -2.300 -0.065
H 0.892 -2.503 0.847
H -1.010 1.931 0.754
H 0.490 2.155 1.657
H 0.159 3.203 0.249
N -2.334 -1.649 -0.232
N -2.576 -0.569 0.193
N -2.821 0.506 0.612

Transition state (Å), 88 kJ/mol above it:
C 1.043 -1.406 -0.653
N 0.218 -2.233 -0.108
O 1.249 0.346 0.581
C 0.973 1.378 -0.111
C 0.302 2.514 0.657
O 1.156 1.514 -1.334
H 2.112 -1.505 -0.533
H 0.696 -0.725 -1.417
H -1.099 -2.107 -0.204
H 0.638 -2.850 0.575
H -0.760 2.274 0.744
H 0.709 2.590 1.664
H 0.408 3.456 0.125
N -2.323 -2.014 -0.303
N -2.791 -1.009 0.179
N -3.296 -0.073 0.621

Product (Å), at 41 kJ/mol:
C -0.951 -0.005 -1.320
N -0.873 -0.976 -0.498
O 1.113 0.458 1.205
C 1.527 1.516 0.669
C 2.653 2.267 1.435
O 1.069 2.085 -0.349
H -0.376 0.917 -1.171
H -1.583 -0.099 -2.207
H -1.722 -2.450 -0.718
H -0.202 -0.704 0.237
H 2.171 2.943 2.135
H 3.255 1.551 1.981
H 3.298 2.814 0.753
N -2.261 -3.315 -0.954
N -3.405 -3.351 -0.529
N -4.478 -3.503 -0.187

Changing bonds at start, saddle and product (Å; atoms numbered as listed): C1–O3 1.46, 2.15, 3.29; N2–H9 1.03, 1.33, 1.71; H9–N14 1.98, 1.23, 1.05